C=CCC(=O)O with 10 partners: lowest calculated barriers found (gas phase, electronic energies; relative to separate molecules; closed-shell steps only)

- cyclopentadiene → CC(CC(=O)O)C1C=CC=C1 (barrier 29.9 ± 0.4 kcal/mol, reaction energy -25.8 ± 0.4 kcal/mol)
- hydrazine → C=CCC(O)(O)NN (barrier 33.4 ± 0.6 kcal/mol, reaction energy -3.5 ± 0.6 kcal/mol)
- phosphine → CC(P)CC(=O)O (barrier 47.5 ± 2.1 kcal/mol, reaction energy -26.2 ± 0.5 kcal/mol)
- hydrazoic acid → O=C(O)CC1CN=NN1 (barrier 19.7 ± 0.6 kcal/mol, reaction energy -27.0 ± 0.6 kcal/mol)
- formic acid → C=CCC(=O)OC(O)O (barrier 13.8 ± 0.4 kcal/mol, reaction energy -0.1 ± 0.4 kcal/mol)
- trimethylphosphine → CCC(CC(=O)O)P(C)C (barrier 68.2 ± 2.2 kcal/mol, reaction energy -22.3 ± 0.7 kcal/mol)
- ammonia → C=CCC(N)(O)O (barrier 37.5 ± 0.5 kcal/mol, reaction energy 2.5 ± 0.5 kcal/mol)
- hydrogen cyanide → C=CCC(=O)OC=N (barrier 23.1 ± 0.6 kcal/mol, reaction energy -3.5 ± 0.6 kcal/mol)
- dimethylborane → CB(C)C(C)CC(=O)O (barrier 2.6 ± 0.6 kcal/mol, reaction energy -34.3 ± 0.6 kcal/mol)
- nitrone → CN1CC(CC(=O)O)CO1 (barrier 12.6 ± 0.7 kcal/mol, reaction energy -32.1 ± 0.7 kcal/mol)